Calculated reactions, lowest barriers found (gas phase, electronic energies; products apart; closed-shell steps only; machine-learned potential)

{
  "reactant": "C[C@@H]1CCN(C)[C@@H](C=O)C1",
  "reactions_kcal_mol": [
    {
      "product": "CC1CC[NH+](C)C([C-]=O)C1",
      "barrier": 59.9,
      "reaction_energy": 57.3,
      "error": 0.7,
      "type": "[1,3] hydrogen shift"
    },
    {
      "product": "C=NCCC(C)C/C=C/O",
      "barrier": 62.7,
      "reaction_energy": 21.4,
      "error": 0.7
    }
  ]
}

{
  "reactant": "COC(=O)[SiH2]N",
  "reactions_kcal_mol": [
    {
      "product": "CO[SiH2]N.[C-]#[O+]",
      "barrier": 29.7,
      "reaction_energy": -15.1,
      "error": 0.4,
      "type": "loss of carbon monoxide"
    },
    {
      "product": "CO/C(O)=[SiH]\\N",
      "barrier": 63.4,
      "reaction_energy": 48.8,
      "error": 0.5,
      "type": "[1,3] hydrogen shift"
    },
    {
      "product": "CO.N[SiH]=C=O",
      "barrier": 68.8,
      "reaction_energy": 46.7,
      "error": 0.5,
      "type": "loss of methanol"
    },
    {
      "product": "COC(=O)[SiH]=N.[H][H]",
      "barrier": 85.3,
      "reaction_energy": 57.4,
      "error": 0.4,
      "type": "loss of hydrogen"
    }
  ]
}

{
  "reactant": "CC1(C)C=CC(=O)CN1",
  "reactions_kcal_mol": [
    {
      "product": "CC1(C)C=CC2(O)CN12",
      "barrier": 68.8,
      "reaction_energy": 24.7,
      "error": 0.6
    },
    {
      "product": "CC1(C)C=C=C(O)CN1",
      "barrier": 74.2,
      "reaction_energy": 47.9,
      "error": 0.6,
      "type": "[1,3] hydrogen shift"
    },
    {
      "product": "C=NC(C)(C)CC=C=O",
      "barrier": 83.2,
      "reaction_energy": 24.3,
      "error": 0.6
    },
    {
      "product": "CC1(C)NCC2=CC1O2",
      "barrier": 91.7,
      "reaction_energy": 73.7,
      "error": 0.6,
      "type": "ring closure (ring of 4)"
    },
    {
      "product": "C=NC(C)(C)/C=C\\C=O",
      "barrier": 93.5,
      "reaction_energy": 26.9,
      "error": 2.1
    },
    {
      "product": "C.CC1=NCC(=O)C=C1",
      "barrier": 99.8,
      "reaction_energy": 12.0,
      "error": 0.6,
      "type": "loss of methane"
    }
  ]
}

{
  "reactant": "C=NC#C[C@@H](C)[C@](C)(N)S",
  "reactions_kcal_mol": [
    {
      "product": "C=NC#C[C@@H](C)[C@](C)([NH3+])[S-]",
      "barrier": 30.1,
      "reaction_energy": 17.8,
      "error": 0.7,
      "type": "[1,3] hydrogen shift"
    },
    {
      "product": "C=NC#CC(C)C(C)=N.S",
      "barrier": 36.8,
      "reaction_energy": 14.5,
      "error": 0.7,
      "type": "loss of hydrogen sulfide"
    },
    {
      "product": "C=NC=C=CC.CC(N)=S",
      "barrier": 41.5,
      "reaction_energy": 2.6,
      "error": 0.7
    },
    {
      "product": "C[C@@H]1C#CNCS[C@@]1(C)N",
      "barrier": 65.0,
      "reaction_energy": 3.7,
      "error": 0.9
    },
    {
      "product": "C[C@@H]1C#CNCN[C@]1(C)S",
      "barrier": 75.1,
      "reaction_energy": 24.0,
      "error": 0.8
    }
  ]
}

{
  "reactant": "C/C=C(/C(C)=S)C1(C)CC1",
  "reactions_kcal_mol": [
    {
      "product": "C=C/C(C(C)=S)=C(/C)CC",
      "barrier": 60.2,
      "reaction_energy": -4.7,
      "error": 2.1
    },
    {
      "product": "CC(=S)C1=C(C)CCC1C",
      "barrier": 62.6,
      "reaction_energy": -24.8,
      "error": 0.7,
      "type": "[1,3] shift of a group"
    }
  ]
}

{
  "reactant": "CNC1=P2(C)OC12",
  "reactions_kcal_mol": [
    {
      "product": "CN/C(C=O)=P/C",
      "barrier": 32.7,
      "reaction_energy": -8.6,
      "error": 2.1
    },
    {
      "product": "C#CNC.CP=O",
      "barrier": 54.9,
      "reaction_energy": 28.4,
      "error": 0.5
    }
  ]
}